[2,3] sigmatropic shift, calculated barrier and reaction energy (electronic energies, gas phase; machine-learned potential, ±0.7 kcal/mol)

barrier, reaction energy in kcal/mol
CS(=O)C1C=CCCC1 → CSOC1C=CCCC1: 26.6, 2.6
O=[N+]([O-])[C@@H]1C=CCC[C@H]1[N+](=O)[O-] → O=NO[C@H]1C=C[C@H]([N+](=O)[O-])CC1: 42.6, 1.5
CC#C[C@@H]1CCC=C[C@@H]1[N+](=O)[O-] → CC#C[C@H]1C=C[C@@H](ON=O)CC1: 42.6, 1.7
CS(=O)C1C=CCCC1F → CSO[C@@H]1C=C[C@H](F)CC1: 31.9, 3.4
CS(=O)C1C=CCCC1F → CSO[C@@H]1C=C[C@@H](F)CC1: 25.2, 3.3
O=[N+]([O-])[C@@H]1C=CCC[C@H]1S → O=NO[C@H]1C=C[C@H](S)CC1: 41.7, 2.1
O=[N+]([O-])C1C=CCCC1 → O=NOC1C=CCCC1: 41.6, 1.6